Lowest calculated barriers found (gas phase, electronic energies; reactants and products apart; closed-shell steps only)

reactant: CN(N)C(O)(C=O)N(N)C=S
product: CNN.NN(C=S)C(=O)C=O
barrier: 72.0 ± 0.8 kcal/mol
reaction energy: +14.2 ± 0.8 kcal/mol


reactant: C#CCC(=C=O)C(=O)C=O
product: C=C=COC(=C=C=O)C=O
barrier: 53.2 ± 0.6 kcal/mol
reaction energy: +33.3 ± 0.4 kcal/mol

reactant: C#CCC(=C=O)C(=O)C=O
product: C=C=COC#CC(=O)C=O
barrier: 67.3 ± 0.4 kcal/mol
reaction energy: +50.0 ± 0.4 kcal/mol

reactant: C#CCC(=C=O)C(=O)C=O
product: C#C/C=C1\C(=O)COC1=O
barrier: 79.0 ± 2.0 kcal/mol
reaction energy: -18.6 ± 0.4 kcal/mol


reactant: CP1CCOC2([BH2-][NH2+]2)C1
product: CP1CCOC2(BN2)C1.[H][H]
barrier: 50.2 ± 0.6 kcal/mol
reaction energy: +30.7 ± 0.6 kcal/mol

reactant: CP1CCOC2([BH2-][NH2+]2)C1
product: CP(CCO)CC1=[NH+][BH2-]1
barrier: 51.6 ± 0.7 kcal/mol
reaction energy: +23.2 ± 0.6 kcal/mol

reactant: CP1CCOC2([BH2-][NH2+]2)C1
product: C=CP(C)CC1(O)[BH2-][NH2+]1
barrier: 80.6 ± 0.6 kcal/mol
reaction energy: +11.9 ± 0.6 kcal/mol

reactant: CP1CCOC2([BH2-][NH2+]2)C1
product: CP(/C=C1/[BH2-][NH2+]1)CCO
barrier: 82.1 ± 0.6 kcal/mol
reaction energy: +17.8 ± 0.6 kcal/mol

reactant: CP1CCOC2([BH2-][NH2+]2)C1
product: CP(C)CC/[O+]=C1\[BH2-]N1
barrier: 89.9 ± 0.6 kcal/mol
reaction energy: +21.4 ± 0.6 kcal/mol


reactant: CC1=NC(C)(F)C1=C(C)C
product: CC(C)=C=C(C)/N=C(\C)F
barrier: 40.9 ± 0.7 kcal/mol
reaction energy: +9.5 ± 0.7 kcal/mol

reactant: CC1=NC(C)(F)C1=C(C)C
product: C=C1N=C(C)C1=C(C)C.F
barrier: 62.8 ± 0.7 kcal/mol
reaction energy: +19.4 ± 0.7 kcal/mol

reactant: CC1=NC(C)(F)C1=C(C)C
product: C=C(C)C1=C(C)NC1(C)F
barrier: 90.4 ± 0.7 kcal/mol
reaction energy: +7.4 ± 0.7 kcal/mol

reactant: CC1=NC(C)(F)C1=C(C)C
product: C=C=NC(C)(F)C=C(C)C
barrier: 91.7 ± 0.7 kcal/mol
reaction energy: +11.9 ± 0.7 kcal/mol


reactant: C=C=CSN/C=C/N
product: C=C(C=S)C(N)C=N
barrier: 22.0 ± 0.6 kcal/mol
reaction energy: -30.4 ± 0.6 kcal/mol

reactant: C=C=CSN/C=C/N
product: C=CC=S=N/C=C/N
barrier: 41.0 ± 0.6 kcal/mol
reaction energy: -2.4 ± 0.6 kcal/mol

reactant: C=C=CSN/C=C/N
product: C=CC=S.N=C=CN
barrier: 51.6 ± 0.6 kcal/mol
reaction energy: +6.3 ± 0.6 kcal/mol


reactant: C#CC/C=C(\Cl)ONC1=NC1
product: C#CCC(C(=O)Cl)N1CC1=N
barrier: 19.1 ± 0.8 kcal/mol
reaction energy: -59.1 ± 0.8 kcal/mol

reactant: C#CC/C=C(\Cl)ONC1=NC1
product: C#CC/C=C(\Cl)ON=C=NC
barrier: 67.6 ± 0.8 kcal/mol
reaction energy: -17.1 ± 0.8 kcal/mol


reactant: O=C=C(Cl)C#CC(=O)O
product: O=C1OC(O)=C=C=C1Cl
barrier: 37.2 ± 0.6 kcal/mol
reaction energy: +32.2 ± 0.6 kcal/mol

reactant: O=C=C(Cl)C#CC(=O)O
product: O=C=C=C=C(Cl)C(=O)O
barrier: 51.2 ± 0.7 kcal/mol
reaction energy: -2.7 ± 0.6 kcal/mol


reactant: C#CN=C=C
product: [C]1CC=C=N1
barrier: 74.1 ± 2.0 kcal/mol
reaction energy: +39.2 ± 2.0 kcal/mol

reactant: C#CN=C=C
product: C#CCC#N
barrier: 84.8 ± 2.0 kcal/mol
reaction energy: -32.9 ± 0.3 kcal/mol


reactant: O=NC1=C(O)CCC1
product: OC12CCCC1=NO2
barrier: 43.1 ± 0.6 kcal/mol
reaction energy: +16.4 ± 0.6 kcal/mol

reactant: O=NC1=C(O)CCC1
product: O=NC1CCCC1=O
barrier: 67.2 ± 0.6 kcal/mol
reaction energy: +2.7 ± 0.6 kcal/mol

reactant: O=NC1=C(O)CCC1
product: O/N=C1\CCC=C1O
barrier: 82.2 ± 0.6 kcal/mol
reaction energy: -12.6 ± 0.6 kcal/mol

reactant: O=NC1=C(O)CCC1
product: CCCC(=C=O)N=O
barrier: 90.1 ± 0.6 kcal/mol
reaction energy: +15.8 ± 0.6 kcal/mol


reactant: C/C(=C\O)NO.C1NOCO1
product: C[C@H](NO)[C@H](O)N1COCO1
barrier: 67.0 ± 0.8 kcal/mol
reaction energy: -23.4 ± 0.8 kcal/mol


reactant: C=CC=C=NC.O=c1ncc(=S)oo1
product: C/N=C1/C=CCC2(N=CC(=S)OO2)O1
barrier: 10.1 ± 1.0 kcal/mol
reaction energy: -43.1 ± 1.0 kcal/mol

reactant: C=CC=C=NC.O=c1ncc(=S)oo1
product: C=C/C=C1\OC2=NC(C(=S)OO2)N1C
barrier: 33.8 ± 1.0 kcal/mol
reaction energy: +27.3 ± 1.0 kcal/mol


reactant: C#CB1NC1C(=O)OC#N
product: C#CB(NC=C=O)OC#N
barrier: 16.4 ± 0.7 kcal/mol
reaction energy: -35.8 ± 0.7 kcal/mol

reactant: C#CB1NC1C(=O)OC#N
product: C#C[B-]1=NC1C#[O+].N=C=O
barrier: 28.6 ± 0.7 kcal/mol
reaction energy: +19.2 ± 0.7 kcal/mol